Easiest reactions found, calculated (gas phase, electronic energies; reactants and products apart; closed-shell steps only)

product, reaction energy, barrier (kcal/mol)

From C/N=C(\O)S.[O-]C1=NC2=N[S+]12
C[N+]1=C(S)OSC1(O)N=C=[N-]	-28.0 ± 0.8	27.0 ± 0.8


From O=C(Br)OSS.O=C1CC=CO1
OC(Br)(OSS)Oc1ccco1	+13.7 ± 0.8	38.4 ± 0.8
O=C1C=C[C@@H]([C@](O)(Br)OSS)O1	-7.8 ± 0.8	40.8 ± 0.8
O=C1C=C[C@@H]([C@@](O)(Br)OSS)O1	-8.0 ± 0.8	42.5 ± 0.9
O=C1C=C[C@@H](O[C@@H](Br)OSS)O1	+1.4 ± 0.8	53.7 ± 0.8
O=C(Br)OSSC1COC(=O)C1	-25.1 ± 0.8	59.0 ± 0.9


From C[C@@H]1SCCC[C@@H]1Cl
CC1C=CCCS1.Cl	+20.2 ± 0.6	58.2 ± 0.6
CC1(Cl)CCCCS1	-1.1 ± 0.6	59.0 ± 0.6
C[C@@H]1SCC[C@@H]1CCl	+3.5 ± 0.6	76.8 ± 0.6
C=CC[C@H](Cl)[C@H](C)S	+21.7 ± 0.6	82.7 ± 2.1


From CCC(C)C=C=C=S
C/C=C/C=C=S.C=C	+15.0 ± 0.6	53.2 ± 0.6
C/C=C\C=C=S.C=C	+15.6 ± 0.6	54.4 ± 0.6
CC/C(C)=C\C#CS	-0.8 ± 0.6	55.5 ± 0.6
CC/C(C)=C/C#CS	-0.8 ± 0.6	56.6 ± 0.6
C#CC=S.C/C=C/C	+29.3 ± 0.6	60.5 ± 0.6
C#CC=S.C=CCC	+31.8 ± 0.6	63.8 ± 0.6


From C=C1CC[C@@H](C)[C@@H](N)/C1=N\O
C=C(CCCC)/C(C=N)=N/O	+17.2 ± 0.8	109.0 ± 0.8


From ClCSC1=CNO1
N=CC(=O)SCCl	-66.2 ± 0.5	16.7 ± 0.5
ClC/[S+]=C1\C[N-]O1	+26.0 ± 0.5	46.4 ± 0.5
ClCSC1[C]NO1	+29.6 ± 0.5	63.1 ± 0.5


From CC(=O)ONCCN
CC(=O)O.N=CCN	-23.6 ± 0.6	44.0 ± 0.6
CC(=O)OCNCN	-33.0 ± 0.6	60.8 ± 0.6
C=N.CNOC(C)=O	+23.4 ± 0.6	108.9 ± 0.6


From C=C[C@@H](C)CN(C=O)[C@@H](C)S
C=CC(C)C[NH+](C=O)C(C)[S-]	+38.7 ± 0.8	45.9 ± 0.8
C[C@@H]1CCS[C@H](C)N(C=O)C1	-19.5 ± 0.8	54.6 ± 0.8
C=CC(C)C/N=C\O.C=CS	+36.5 ± 0.8	71.2 ± 0.8
C[C@@H]1CCC(=O)N([C@@H](C)S)C1	-25.3 ± 0.8	81.2 ± 0.8
C=C[C@@H](C)/C=N/[C@@H](C)S.C=O	+39.1 ± 0.8	89.9 ± 0.8


From CC(O)(O)C=C=C=O
CC(=O)C(O)C=C=O	-20.5 ± 0.3	31.4 ± 0.3
CC(=O)C=C=C=O.O	+7.7 ± 0.3	44.5 ± 0.3
C#CC=O.CC(=O)O	+2.1 ± 0.3	44.7 ± 0.3